Computed reactions and their energies (gas phase, no zero-point energy; relative to separate molecules; products apart, ions in contact; closed-shell steps only; from a machine-learned potential)

reaction, reaction energy (kJ/mol)
NS/C=C(/CF)SC1CC1 >> FCC(=C=S)SC1CC1.N  46 ± 3
NS/C=C(/CF)SC1CC1 >> C=CCC(SN)C(=S)CF  -31 ± 3
NS/C=C(/CF)SC1CC1 >> F/C=C(\C=S)SC1CC1.N  37 ± 3
NS/C=C(/CF)SC1CC1 >> C1=CC1.NSCC(=S)CF  210 ± 3
NS/C=C(/CF)SC1CC1 >> N=[S+][CH-]C(CF)SC1CC1  89 ± 3
C=C([C@H](C)O)[C@@H](N=O)NC >> C=C(/C=N/C)C(C)O.N=O  64 ± 9
C=C([C@H](C)O)[C@@H](N=O)NC >> C=CC(N=O)NC.CC=O  65 ± 3
C=C([C@H](C)O)[C@@H](N=O)NC >> C.C=C(C=O)C(N=O)NC  46 ± 3
O[C@@H](S)[C@]1(CCl)C[C@@H]1Cl >> O.S=C[C@]1(CCl)C[C@@H]1Cl  45 ± 3
O[C@@H](S)[C@]1(CCl)C[C@@H]1Cl >> O=C[C@]1(CCl)C[C@@H]1Cl.S  40 ± 3
O[C@@H](S)[C@]1(CCl)C[C@@H]1Cl >> OC(S)/C(=C\CCl)CCl  -23 ± 3
O[C@@H](S)[C@]1(CCl)C[C@@H]1Cl >> CC(Cl)/C(CCl)=C(/O)S  -58 ± 3
O[C@@H](S)[C@]1(CCl)C[C@@H]1Cl >> ClC[C@H]1C[C@@H]1Cl.OC=S  44 ± 3
O[C@@H](S)[C@]1(CCl)C[C@@H]1Cl >> Cl.OC(S)C1(CCl)C=C1  165 ± 3
CN([C@@H](N)CN)[C@@](C)(N)O >> CC(=O)N(C)C(N)CN.N  -33 ± 3
CN([C@@H](N)CN)[C@@](C)(N)O >> CC(=N)O.CNC(N)CN  28 ± 3
CN([C@@H](N)CN)[C@@](C)(N)O >> CNC(C)(N)O.N=CCN  58 ± 3
CN1[C@@H](N)CC[C@@]1(Cl)Br >> C/N=C(\Cl)CCC=[NH2+].[Br-]  48 ± 3
CN1[C@@H](N)CC[C@@]1(Cl)Br >> CNC(Cl)(Br)CCC=N  69 ± 3
CN1[C@@H](N)CC[C@@]1(Cl)Br >> CN1C=CCC1(Cl)Br.N  82 ± 3
CN1[C@@H](N)CC[C@@]1(Cl)Br >> CN1C(=[NH2+])CCC1Cl.[Br-]  -41 ± 3
CN1[C@@H](N)CC[C@@]1(Cl)Br >> CCC(Cl)(Br)N(C)C=N  50 ± 3
CC12CCCC1=CCCS2 >> C=C/C=C1/CCCC1(C)S  70 ± 3
CC12CCCC1=CCCS2 >> CC1=CCC/C1=C/CCS  61 ± 3
CC12CCCC1=CCCS2 >> CC1=C(CCC=S)CCC1  66 ± 3
C[C@@]12C=C[C@@H](CC1)S2 >> C=C.Cc1cccs1  47 ± 2
C[C@@]12C=C[C@@H](CC1)S2 >> C=CC1CC=C(C)S1  19 ± 2
C[C@@]12C=C[C@@H](CC1)S2 >> C=CC1(C)CC=CS1  27 ± 2
CC(=N)C1CN1N >> C/C([NH-])=C1/CN1[NH3+]  253 ± 2
CC(=N)C1CN1N >> C=C(N)C1CN1N  11 ± 2
CC1=C=NC(Cl)C1=O >> C/C(C#N)=C1\OC1Cl  -113 ± 9
CC1=C=NC(Cl)C1=O >> CC#C/N=C\C(=O)Cl  -87 ± 9
CC1=C=NC(Cl)C1=O >> CC1C#[N+]C(Cl)=C1[O-]  15 ± 9
CC(=S)N1CN1.CC(F)NN >> C[C@@H](F)N(N)[C@](C)(S)N1CN1  -4 ± 3
CC(N)/C=C/O.CCB(O)CC >> CCB(CC)O[C@@H](O)C[C@H](C)N  -65 ± 4
C/C=C(/O)C=C(N)N >> CC/C(O)=C\C(=N)N  -19 ± 2
C/C=C(/O)C=C(N)N >> C=C/C(O)=C\C(N)N  53 ± 2